Isomers by computed energy, kJ/mol (gas phase, electronic energies; best shapes found; machine-learned potential)

isomer,energy
CO[C@]1([C@H](C)N)NCO[C@@H]1F,0
CNCO[C@H](F)C(=O)[C@H](C)N,14 ± 3
C=N[C@](OC)([C@H](C)N)[C@H](O)F,34 ± 3

isomer,energy
CCC(C)(C)C[SiH](C)O,0
C[SiH2]CCC(C)(C)CO,178 ± 3
CCC(C)(C)C(O)[SiH2]C,194 ± 3

isomer,energy
C#CC(=C)N=C,0
C=C=C1C=NC1,26 ± 2
C#CC12CN1C2,113 ± 2

isomer,energy
CC/C(C=O)=C\S,0
CC/C(C=S)=C/O,4 ± 2
CCC(C=O)C=S,35 ± 2
CC/C=C/OC=S,70 ± 2
CCC1=COC1S,123 ± 2

isomer,energy
CN/C(F)=N\S,0
CN/C(F)=[NH+]\[S-],12 ± 9
CN/C=N/SF,45 ± 9
CNC(F)N=S,101 ± 9

isomer,energy
COC(C)c1cccs1,0
C#CCC(=S)C(C)OC,218 ± 3
CO[C@H](C)[C@@H]1C=C=CS1,321 ± 9